Isomers by computed energy, kcal/mol (electronic energies, gas phase; best shapes found; from a machine-learned potential, ±0.6 kcal/mol)

isomer,energy
CC(Cl)CC(=O)N(C)S,0.0
CC(CCl)C(=O)N(C)S,0.8
C/C(CCl)=C(/O)N(C)S,25.1